Hydrogen transfer between molecules, calculated (electronic energies, gas phase; relative to the pair in contact; products in contact; machine-learned potential)

reaction energy, barrier in kcal/mol
- COCc1ccncc1.[OH-] → COCC1=C=C[N-]C=C1.O: 6.4 ± 0.7, 8.1 ± 0.7
- COCCl.[O-]O → CO[CH-]Cl.OO: 8.7 ± 0.4, 10.2 ± 0.4
- COCc1cccs1.C[O-] → CO.COCc1[c-]ccs1: 1.6 ± 0.7, 3.9 ± 0.7
- CC(=O)[O-].COCS → CC(=O)O.COC[S-]: 0.2 ± 0.6, 1.8 ± 0.6
- COCCC(C)=O.O=[N+]=O → C/[O+]=C/CC(C)=O.O=NO: -28.1 ± 0.7, 38.3 ± 2.2
- COCc1ccc(OC)cc1.[OH-] → COCc1[c-]cc(OC)cc1.O: 11.9 ± 0.5, 13.2 ± 0.5
- COCCC(C)=O.O=[N+]=O → C/[O+]=C/CC(C)=O.O=[NH+][O-]: -24.4 ± 0.7, 19.5 ± 0.7
- COCC(C)=O.[OH-] → CO/C=C(/C)[O-].O: -16.2 ± 0.3, 4.9 ± 0.3
- COCS(C)(=O)=O.[F-] → C=S(=O)([O-])COC.F: 7.1 ± 0.6, 7.7 ± 0.6
- COCCCl.[CH2-]C#N → CC#N.COC[CH-]Cl: 15.2 ± 0.6, 21.4 ± 0.6
- COCS.[C-]#N → C#N.COC[S-]: -1.6 ± 0.4, 5.0 ± 0.4
- COC[Si](C)(C)C.[OH-] → O.[CH2-][Si](C)(C)COC: 6.0 ± 0.6, 9.5 ± 0.6
- COCBr.[OH-] → O.[CH2-]OCBr: 12.3 ± 0.4, 13.0 ± 0.4